Calculated barriers (electronic energies, gas phase; relative to separate molecules; closed-shell steps only; from a machine-learned potential)

# CC(=C=S)CCl.CS/C=C/F

| product | barrier (kJ/mol) | kind |
|---|---|---|
| C/[S+]=C/C(F)/C([S-])=C(/C)CCl | 112 ± 4 | addition |

* * *

# CC1(O)NCN1

| product | barrier (kJ/mol) | kind |
|---|---|---|
| CC(=O)NCN | 160 ± 2 |  |
| CC1=NCN1.O | 199 ± 2 | loss of water |
| C=N.CC(=N)O | 208 ± 2 | retro-[2+2] cycloaddition |

* * *

# C/N=C(/OC(C)OC)[SiH2]C

| product | barrier (kJ/mol) | kind |
|---|---|---|
| C=COC.CNC(=O)[SiH2]C | 193 ± 3 |  |
| COC(C)N(C)C(=O)[SiH2]C | 203 ± 3 | [1,3] shift of a group |

* * *

# CCC#CC(O)O

| product | barrier (kJ/mol) | kind |
|---|---|---|
| CCC#CC=O.O | 193 ± 1 | loss of water |
| CCC(O)=C=CO | 260 ± 1 | [1,3] shift of a group |
| C#CCC.O=CO | 277 ± 1 | loss of formic acid |
| CC=C=C=CO.O | 286 ± 1 | loss of water |
| CC=C=C=C(O)O.[H][H] | 335 ± 1 | loss of hydrogen |
| CCC1=CC(O)O1 | 424 ± 1 |  |

* * *

# C=C(N)C=C=CC

| product | barrier (kJ/mol) | kind |
|---|---|---|
| C/C=C1\C=C(N)C1 | 150 ± 2 | ring closure (ring of 4) |
| CC=C=CC(C)=N | 269 ± 2 | [1,3] hydrogen shift |
| CC#C/C=C(/C)N | 306 ± 2 | [1,5] hydrogen shift |
| C#CCC.C#CN | 342 ± 2 |  |

* * *

# COC(C)(N)SC(F)F

| product | barrier (kJ/mol) | kind |
|---|---|---|
| CC(=N)SC(F)F.CO | 233 ± 3 | loss of methanol |
| C=C(N)SC(F)F.CO | 262 ± 3 | loss of methanol |
| CC(N)=S.COC(F)F | 328 ± 3 |  |
| C.COC(=N)SC(F)F | 418 ± 3 | loss of methane |

* * *

# CC(CN)(CN)CCO

| product | barrier (kJ/mol) | kind |
|---|---|---|
| C=CC(C)(CN)CN.O | 312 ± 3 | loss of water |
| CC1(CN)CCOC1.N | 347 ± 3 | loss of ammonia |
| C.NCC(=CCO)CN | 390 ± 9 | loss of methane |
| C=O.CC(C)(CN)CN | 393 ± 3 | loss of formaldehyde |
| C=N.CC(CN)CCO | 455 ± 3 |  |

* * *

# C=C(F)CB1CCS1

| product | barrier (kJ/mol) | kind |
|---|---|---|
| C=C.C=C(F)CB=S | 146 ± 2 | retro-[2+2] cycloaddition |
| C=CSBCC(=C)F | 235 ± 2 |  |
| C=C(F)C[B-]1=CC[SH+]1 | 257 ± 3 |  |
| C=C(F)C=BSCC | 268 ± 2 |  |
| C=C=CB1CCS1.F | 276 ± 2 | loss of hydrogen fluoride |
| C#CCB1CCS1.F | 309 ± 2 | loss of hydrogen fluoride |

* * *

# S=C1C=CNC(Cl)N1

| product | barrier (kJ/mol) | kind |
|---|---|---|
| Cl.S=c1ccnc[nH]1 | 51 ± 2 | loss of hydrogen chloride |
| Cl.S=c1cc[nH]cn1 | 65 ± 2 | loss of hydrogen chloride |
| SC1=NC(Cl)NC=C1 | 150 ± 2 | [1,3] hydrogen shift |
| N=CC=C=S.N=CCl | 268 ± 2 | retro-[4+2] cycloaddition |
| SC1=C=CNC(Cl)N1 | 285 ± 2 | [1,3] hydrogen shift |
| SC1=CC=NC(Cl)N1 | 360 ± 2 | [1,5] hydrogen shift |

* * *

# C=CC(C)(C)Cl.O=CC1=CCO1

| product | barrier (kJ/mol) | kind |
|---|---|---|
| CC(C)(Cl)[C@H]1C[C@H]2COC2=CO1 | 101 ± 9 | [4+2] cycloaddition |
| CC(C)(Cl)CCC1(C=O)C=CO1 | 149 ± 4 | addition |
| CC(C(=O)C1=CCO1)C(C)(C)Cl | 210 ± 4 | addition |

* * *

# N[C@H]1NCC(=S)[C@@]1(O)F

| product | barrier (kJ/mol) | kind |
|---|---|---|
| F.NC1NCC(=S)C1=O | 201 ± 3 | loss of hydrogen fluoride |
| N.OC1(F)C=NCC1=S | 227 ± 3 | loss of ammonia |
| N=CC(O)(F)C(=S)CN | 256 ± 3 |  |

* * *

# CC1O[SiH2]S1

| product | barrier (kJ/mol) | kind |
|---|---|---|
| C/C=[O+]/[SiH2][S-] | 121 ± 1 | ring opening |
| C/C=[O+]\[SiH2][S-] | 140 ± 1 | ring opening |